Lowest calculated barriers found (gas phase, no zero-point energy; reactants and products apart; ±0.6 kcal/mol)

# CC(=O)NB(O)O.F

| product | barrier (kcal/mol) | reaction energy (kcal/mol) |
|---|---|---|
| C/C(O)=[NH+]/[B-](O)(O)F | 19.5 | -11.9 |
| CC(=O)F.NB(O)O | 38.7 | 11.3 |